Computed reactant, transition state and product (gas phase, electronic energies; machine-learned potential, ±0.03 eV)

O=C(Cl)C1(O)COCS1 → Cl.O=C1COCS1.[C-]#[O+]

14
reactant, positions in Å
O 1.438 2.142 -0.194
C 0.336 1.855 0.124
Cl -0.918 3.109 0.342
C -0.213 0.456 0.387
O -0.903 0.395 1.595
C 0.899 -0.595 0.419
O 0.323 -1.816 0.014
C -0.296 -1.594 -1.216
S -1.212 -0.000 -1.075
H -1.687 0.949 1.536
H 1.704 -0.295 -0.254
H 1.268 -0.712 1.433
H 0.434 -1.499 -2.022
H -0.994 -2.400 -1.414

14
transition state, 1.55 eV above the reactant
O 1.401 2.021 -1.169
C 0.658 1.664 -0.387
Cl -1.088 3.214 0.224
C -0.393 0.180 0.581
O -0.803 0.853 1.591
C 0.659 -0.905 0.808
O 0.370 -1.986 -0.048
C -0.183 -1.497 -1.237
S -1.446 -0.269 -0.749
H -1.150 1.788 1.238
H 1.657 -0.502 0.619
H 0.590 -1.245 1.838
H 0.564 -1.008 -1.867
H -0.659 -2.314 -1.769

14
product, -0.01 eV relative to the reactant
O 1.669 2.823 -1.470
C 1.639 1.802 -0.993
Cl -1.795 3.415 0.178
C -0.462 -0.036 0.802
O -0.623 0.868 1.586
C 0.544 -1.164 0.980
O 0.185 -2.217 0.121
C -0.215 -1.672 -1.104
S -1.311 -0.254 -0.727
H -1.392 2.425 0.905
H 1.530 -0.755 0.733
H 0.534 -1.520 2.005
H 0.639 -1.302 -1.677
H -0.762 -2.423 -1.662

Changing bonds at start, saddle and product (Å; atoms numbered as listed): C2–Cl3 1.79, 2.41, 3.97; C2–C4 1.53, 2.06, 3.32; O5–H10 0.96, 1.06, 1.87; Cl3–H10 2.58, 1.75, 1.29